Computed reactions, easiest found (gas phase, no zero-point energy; products apart; closed-shell steps only; machine-learned potential, ±0.8 kcal/mol)

product, barrier, reaction energy (kcal/mol)

Reactions of CN(CCO)C(=O)CC(F)(F)F
C/N=C(/O)CC(F)(F)F.C=CO	64.2	27.7
CN(CCO)C(=O)C=C(F)F.F	74.2	30.9  (loss of hydrogen fluoride)
C=CO.CNC(=O)CC(F)(F)F	89.1	13.7